Easiest reactions found, calculated (gas phase, no zero-point energy; products apart; ±0.02 eV)

reaction, reaction energy, barrier (eV)
N=C(CBr)OCO>>C=O.NC(=O)CBr,+0.06,1.72
N=C(CBr)OCO>>C=O.N=C(O)CBr,+0.59,2.37
N=C(CBr)OCO>>N#CCBr.OCO,+0.55,2.84
N=C(CBr)OCO>>N=C=CBr.OCO,+1.68,3.64